[1,3] hydrogen shift: 15 computed examples (electronic energies, gas phase; closed-shell steps only; from a machine-learned potential)

barrier, reaction energy in kcal/mol
C=CC/C=N/O → C=C/C=C/NO: 64.1 ± 0.4, 8.1 ± 0.4
C#CC1=NNCC1 → C#CC1CCN=N1: 111.3 ± 2.1, 6.0 ± 0.5
S=C[C@@H]1C[C@H]2C[C@@H]1N2 → S/C=C1/C[C@H]2C[C@@H]1N2: 61.1 ± 0.6, 1.8 ± 0.6
CC1=C/C(=C(\C)O)C1=S → CC(=O)C1C=C(C)C1=S: 60.8 ± 0.6, -5.9 ± 0.6
C/N=C(/C)OCC(C)(N)F → C=C(NC)OCC(C)(N)F: 68.0 ± 0.7, 10.7 ± 0.7
NC1=NNCC1 → NC1CCN=N1: 112.0 ± 2.1, 7.1 ± 0.4
OCCC1=NNCC1 → OC/C=C1\CCNN1: 77.1 ± 0.6, 16.4 ± 0.6
CC(C)(C)C1=NNCC1 → CC(C)(C)C1CCN=N1: 110.0 ± 2.1, 3.5 ± 0.6
C=CC/C(=N\O)c1ccncc1 → C=CCC(N=O)c1ccncc1: 81.8 ± 0.8, 19.4 ± 0.8
C/C=C1/COCC1=S → C/C=C1/COC=C1S: 60.4 ± 0.6, -0.4 ± 0.6
OC1=NCC(O)(Br)O1 → O=C1NCC(O)(Br)O1: 43.2 ± 0.6, -14.9 ± 0.6
C=C(F)C(=N)C(C)C → C=C(F)C(N)=C(C)C: 70.2 ± 0.6, 3.6 ± 0.6
CCC1=C(O)CC(S)C1 → CC[C@@H]1C[C@H](S)CC1=O: 68.2 ± 0.7, -10.3 ± 0.6
C=CC/C(CF)=N/O → C=C/C=C(\CF)NO: 64.9 ± 0.6, 8.8 ± 0.6
S=C1NC=C=CO1 → S=c1nccco1: 82.6 ± 0.5, -41.9 ± 0.5